Calculated relative energies of isomers, kcal/mol (gas phase, no zero-point energy; best shapes found; from a machine-learned potential, ±0.6 kcal/mol)

CC[C@@H]1C(=O)C[C@]1(Cl)CC=O  0
CCC(=C=O)C(C)(Cl)CC=O  3
CC[C@@H]1C(=O)C[C@]1(Cl)/C=C/O  8
CCC1=C(O)CC1(Cl)CC=O  10
CC[C@@H]1C(O)=C[C@]1(Cl)CC=O  12

C[C@@H]1O[SiH2]CN(C)C[C@]1(C)F  0
CC(=O)C(C)(F)CN(C)C[SiH3]  32
C=C(O)C(C)(F)CN(C)C[SiH3]  48
CC(=O)C(C)(F)C[NH+](C)C[SiH2-]  77

OC1CCC(CBr)=N1  0
OC1CC/C(=C\Br)N1  6
CC/C(CBr)=N\C=O  7
N=C(CBr)CCC=O  8

CO/C=C(\F)C(C)C  0
CCC/C(F)=C/OC  1
COC[C@@]1(F)C[C@@H]1C  8

N=C(O)C(O)CC=O  0
O/C=C(O)\N=C\CO  25
O/C=C(O)\N=C/CO  30
O/C=C(/O)NC1CO1  43

CC(C)C1=CCC=C1  0
CC(C)C1=CC=CC1  0
CC(C)/C=C1/C=CC1  29
C=CCC#CC(C)C  33

CC/C=C(/C=O)CF  0
CC/C=C1\COC1F  18
CCC(F)C1=COC1  26

C1NCN2CC1CN2  0
C=NN1CCCNC1  7
C=NCCCNN=C  21
C=CCN(CN)N=C  23
C=NCN(CC)N=C  24
C=CCNC/N=N\C  35

C/C=C/C=N/N  0
CC/C=C/N=N  7
N/N=C/C1CC1  11
CCC1C=NN1  15
CCC=C=NN  17
CC[C@@H]1[C@H]2NN12  38

CC1CC/C(=N\N)C1  0
C[C@@H]1CC[C@@H](N=N)C1  8
CC1C=C(NN)CC1  8
CC1CC/C(=[NH+]\[NH-])C1  23
CCC(C)CC#[N+][NH-]  39